Lowest calculated barriers found (gas phase, electronic energies; reactants and products apart; closed-shell steps only; from a machine-learned potential)

Reactant: C#CC(Br)(Br)CC[SiH3]
Product: C=C=C(Br)CC[SiH2]Br
Barrier: 176 ± 2 kJ/mol
Reaction energy: -178 ± 2 kJ/mol

Reactant: C#CC(Br)(Br)CC[SiH3]
Product: C=C1[SiH2]CCC1(Br)Br
Barrier: 177 ± 2 kJ/mol
Reaction energy: -169 ± 2 kJ/mol

Reactant: C#CC(Br)(Br)CC[SiH3]
Product: [SiH3]CCC(Br)=C=CBr
Barrier: 204 ± 9 kJ/mol
Reaction energy: -18 ± 2 kJ/mol

Reactant: C#CC(Br)(Br)CC[SiH3]
Product: Br.C#C/C(Br)=C\C[SiH3]
Barrier: 207 ± 9 kJ/mol
Reaction energy: +49 ± 3 kJ/mol

Reactant: C#CC(Br)(Br)CC[SiH3]
Product: C=C=C(Br)Br.C=C[SiH3]
Barrier: 241 ± 2 kJ/mol
Reaction energy: +110 ± 2 kJ/mol

Reactant: C#CC(Br)(Br)CC[SiH3]
Product: [SiH3]C1=CCCC1(Br)Br
Barrier: 273 ± 2 kJ/mol
Reaction energy: -160 ± 2 kJ/mol

Reactant: C#CC(Br)(Br)CC[SiH3]
Product: C#CC(Br)(C[SiH3])CBr
Barrier: 297 ± 3 kJ/mol
Reaction energy: -18 ± 2 kJ/mol

Reactant: C/N=C(\C(=O)C(C)F)N(C)C
Product: C=N/C(=C(\O)C(C)F)N(C)C
Barrier: 181 ± 3 kJ/mol
Reaction energy: +47 ± 3 kJ/mol

Reactant: C/N=C(\C(=O)C(C)F)N(C)C
Product: C/N=C(\C(O)=C(\C)F)N(C)C
Barrier: 301 ± 3 kJ/mol
Reaction energy: +23 ± 3 kJ/mol

Reactant: CCC1(F)CS1.CN(C)SCO
Product: CC[C@](C)(F)S[C@@H](O)SN(C)C
Barrier: 281 ± 9 kJ/mol
Reaction energy: -102 ± 4 kJ/mol

Reactant: CC(=O)C(=O)P.N=COC1CN1
Product: C=C(O[C@H](N)O[C@H]1CN1)C(=O)P
Barrier: 114 ± 4 kJ/mol
Reaction energy: -2 ± 4 kJ/mol

Reactant: CC(=O)C(=O)P.N=COC1CN1
Product: CC(=O)C(=O)PNCOC1CN1
Barrier: 255 ± 9 kJ/mol
Reaction energy: -76 ± 4 kJ/mol